Easiest reactions found, calculated (electronic energies, gas phase; products apart; closed-shell steps only; machine-learned potential)

reaction, reaction energy, barrier (kcal/mol)
C=C1[C@@H](C)[C@](C)(N)C[C@@H]1C -> C.C=C1[C@@H](C)C(=N)C[C@@H]1C | 14.4 ± 0.7 | 87.2 ± 2.1
C=C1[C@@H](C)[C@](C)(N)C[C@@H]1C -> C=C(N)CC(C)C(=C)CC | 15.4 ± 0.7 | 89.8 ± 2.1
C=C1[C@@H](C)[C@](C)(N)C[C@@H]1C -> C=C(N)C(C)C(=C)C(C)C | 14.9 ± 0.7 | 102.8 ± 0.7
C=C1[C@@H](C)[C@](C)(N)C[C@@H]1C -> C#C[C@@H](C)C[C@@](C)(N)CC | 33.6 ± 0.7 | 111.5 ± 0.7